Calculated start, saddle point and product (electronic energies, gas phase; ±6 kJ/mol)

CO/C=C(\C)CC1CN1 → CO/C=C(\C)CCC=N

Reactant (Å):
C 2.32 0.39 2.30
O 2.05 -0.22 1.04
C 0.73 -0.48 0.84
C 0.23 -0.72 -0.37
C 1.08 -0.71 -1.61
C -1.22 -1.07 -0.53
C -2.11 0.10 -0.93
C -2.12 1.35 -0.13
N -1.55 1.34 -1.49
H 3.40 0.45 2.39
H 1.92 -0.21 3.11
H 1.90 1.40 2.34
H 0.12 -0.52 1.73
H 1.30 -1.73 -1.93
H 0.57 -0.22 -2.44
H 2.03 -0.20 -1.43
H -1.62 -1.49 0.40
H -1.31 -1.85 -1.29
H -3.04 -0.18 -1.40
H -3.03 1.91 -0.02
H -1.42 1.41 0.69
H -0.54 1.31 -1.40

Transition state (Å), 259 kJ/mol above it:
C 2.75 0.51 1.91
O 2.28 -0.50 1.03
C 0.93 -0.51 0.91
C 0.30 -0.98 -0.18
C 1.04 -1.51 -1.37
C -1.21 -0.95 -0.24
C -1.64 0.28 -0.97
C -2.32 1.37 -0.27
N -2.55 2.68 -0.67
H 3.83 0.39 1.97
H 2.32 0.40 2.90
H 2.52 1.50 1.52
H 0.37 -0.12 1.76
H 0.85 -2.58 -1.49
H 0.70 -1.02 -2.28
H 2.11 -1.36 -1.27
H -1.62 -0.94 0.76
H -1.56 -1.86 -0.73
H -1.52 0.35 -2.05
H -3.33 0.92 -0.53
H -2.27 1.27 0.82
H -2.29 2.77 -1.65

Product (Å), at -69 kJ/mol:
C 2.52 0.59 2.04
O 2.12 -0.36 1.07
C 0.77 -0.49 0.97
C 0.15 -0.85 -0.15
C 0.91 -1.08 -1.43
C -1.34 -1.03 -0.17
C -2.06 0.06 -0.96
C -1.90 1.40 -0.31
N -1.41 2.46 -0.82
H 3.61 0.56 2.07
H 2.12 0.34 3.02
H 2.20 1.59 1.76
H 0.22 -0.32 1.90
H 0.85 -2.13 -1.73
H 0.49 -0.49 -2.25
H 1.95 -0.82 -1.32
H -1.72 -1.04 0.85
H -1.59 -2.00 -0.61
H -1.70 0.11 -1.99
H -3.13 -0.18 -1.00
H -2.24 1.47 0.72
H -1.12 2.29 -1.78

Bond lengths, start to saddle to product (Å; atoms in order): C7–N9 1.47, 2.58, 2.49; C8–H20 1.08, 1.14, 2.12; C7–H20 2.22, 1.86, 1.09